Lowest calculated barriers found (electronic energies, gas phase; relative to separate molecules; products apart, ions in contact; closed-shell steps only)

Start: CC/C(C#CO)=C/PC
  CCC(=C=C=O)C=[PH2]C   activation energy 21.8 ± 0.7 kcal/mol   ΔE -3.0 ± 0.6 kcal/mol  ([1,6] hydrogen shift)
  CCC(=C=CO)/C=P/C   activation energy 28.5 ± 0.6 kcal/mol   ΔE -9.1 ± 0.6 kcal/mol  ([1,5] hydrogen shift)
  CCC(/C=P/C)=C\[C]O   activation energy 36.7 ± 2.1 kcal/mol   ΔE +15.9 ± 0.6 kcal/mol  ([1,4] hydrogen shift)
  C=C.CPC=C=C=CO   activation energy 56.6 ± 0.7 kcal/mol   ΔE +25.9 ± 0.7 kcal/mol  (loss of ethylene)

* * *

Start: CCO/C(C)=C\CN
  C=C.CC(=O)CCN   activation energy 45.0 ± 0.6 kcal/mol   ΔE +2.8 ± 0.6 kcal/mol  (loss of ethylene)
  C/C(O)=C/CN.C=C   activation energy 68.9 ± 0.6 kcal/mol   ΔE +9.6 ± 0.6 kcal/mol  (loss of ethylene)
  C=CC(=C)OCC.N   activation energy 71.0 ± 0.6 kcal/mol   ΔE +9.2 ± 0.6 kcal/mol  (loss of ammonia)
  CCC(CN)C(C)=O   activation energy 75.0 ± 2.1 kcal/mol   ΔE -22.6 ± 0.6 kcal/mol  ([1,3] shift of a group)
  C=C=CCN.CCO   activation energy 81.3 ± 0.6 kcal/mol   ΔE +30.9 ± 0.6 kcal/mol  (loss of ethanol)
  CCO[C@H](C)[C@@H]1CN1   activation energy 84.7 ± 0.6 kcal/mol   ΔE +11.2 ± 0.6 kcal/mol

* * *

Start: C=CC1C=C1C.C=NC(=O)Cl
  CC1=C[C@H]1[C@H]1CCN=C(Cl)O1   activation energy 12.6 ± 0.8 kcal/mol   ΔE -28.8 ± 0.8 kcal/mol  ([4+2] cycloaddition)
  CC1=C[C@H]1[C@H]1CN=C(Cl)OC1   activation energy 20.2 ± 0.8 kcal/mol   ΔE -26.6 ± 0.8 kcal/mol  ([4+2] cycloaddition)
  C=CC1=CC1(C)N(C)C(=O)Cl   activation energy 22.8 ± 0.8 kcal/mol   ΔE -34.5 ± 0.8 kcal/mol  (addition)
  C=CC1C=C1CC/N=C(\O)Cl   activation energy 46.6 ± 0.8 kcal/mol   ΔE -11.5 ± 0.8 kcal/mol  (addition)

* * *

Start: COC/[O+]=C/C1CC1
  C=[O+]COCC1CC1   activation energy 37.6 ± 0.3 kcal/mol   ΔE +21.1 ± 0.3 kcal/mol  ([1,5] hydrogen shift)
  C/C=C\C=[O+]\COC   activation energy 46.9 ± 0.3 kcal/mol   ΔE -7.7 ± 0.3 kcal/mol
  C=[O+]C.CCC=C=O   activation energy 48.4 ± 0.3 kcal/mol   ΔE +17.2 ± 0.3 kcal/mol
  C/C=C/C=[O+]/COC   activation energy 49.1 ± 0.3 kcal/mol   ΔE -10.6 ± 0.3 kcal/mol
  CO[C]/[O+]=C/C1CC1.[H][H]   activation energy 97.8 ± 0.4 kcal/mol   ΔE +66.8 ± 0.3 kcal/mol  (loss of hydrogen)

* * *

Start: C[C@H](O)[C@@H](O)OCCO
  CC(O)C=O.OCCO   activation energy 49.6 ± 0.4 kcal/mol   ΔE +13.8 ± 0.4 kcal/mol
  C/C(O)=C/O.OCCO   activation energy 71.2 ± 0.4 kcal/mol   ΔE +19.2 ± 0.4 kcal/mol
  C=CC(O)OCCO.O   activation energy 72.5 ± 0.4 kcal/mol   ΔE +17.0 ± 0.4 kcal/mol  (loss of water)
  C.O=CC(O)OCCO   activation energy 91.1 ± 0.4 kcal/mol   ΔE +17.4 ± 0.4 kcal/mol  (loss of methane)

* * *

Start: C/C(CN)=C(\C)CO
  C[C@H](CN)[C@@]1(C)CO1   activation energy 73.8 ± 0.6 kcal/mol   ΔE +9.0 ± 0.6 kcal/mol
  C[C@H](CO)[C@@]1(C)CN1   activation energy 79.0 ± 0.6 kcal/mol   ΔE +6.6 ± 0.6 kcal/mol
  C[C@]1(CN)C[C@@]1(C)O   activation energy 79.4 ± 2.1 kcal/mol   ΔE +3.0 ± 0.6 kcal/mol
  C=C(C)/C(C)=C/N.O   activation energy 79.5 ± 0.6 kcal/mol   ΔE +2.7 ± 0.6 kcal/mol  (loss of water)
  C=C(C)C(=C)CN.O   activation energy 84.1 ± 0.6 kcal/mol   ΔE +9.7 ± 0.6 kcal/mol  (loss of water)

* * *

Start: CNO[C@]1(/C(C)=C/F)O[C@H]1C
  CNOC(C)C(=O)/C(C)=C/F   activation energy 46.1 ± 2.1 kcal/mol   ΔE -19.2 ± 0.8 kcal/mol
  C=CC(O)(ONC)/C(C)=C/F   activation energy 62.0 ± 0.8 kcal/mol   ΔE -8.3 ± 0.8 kcal/mol

* * *

Start: CN1CCCCS1
  C/N=C/CCCS   activation energy 61.3 ± 2.1 kcal/mol   ΔE +2.5 ± 0.5 kcal/mol
  C=NCCCCS   activation energy 62.2 ± 2.1 kcal/mol   ΔE +6.2 ± 0.5 kcal/mol
  C=CCCSNC   activation energy 79.3 ± 0.5 kcal/mol   ΔE +15.6 ± 0.5 kcal/mol
  C=NSCCCC   activation energy 115.0 ± 0.5 kcal/mol   ΔE +7.7 ± 0.5 kcal/mol

* * *

Start: C=C(C)N/C(N)=C(\C)N
  C=C(C)[N-]/C([NH3+])=C(\C)N   activation energy 58.1 ± 0.6 kcal/mol   ΔE +35.6 ± 0.7 kcal/mol  ([1,3] hydrogen shift)
  CC(C)=N/C(N)=C(\C)N   activation energy 58.1 ± 0.6 kcal/mol   ΔE -4.9 ± 0.6 kcal/mol  ([1,3] hydrogen shift)
  C=C(C)[NH2+]/C([NH-])=C(\C)N   activation energy 58.7 ± 0.7 kcal/mol   ΔE +49.9 ± 0.6 kcal/mol  ([1,3] hydrogen shift)

* * *

Start: O=C(CBr)NCC(F)(F)F
  O/C(CBr)=N/CC(F)(F)F   activation energy 49.8 ± 0.7 kcal/mol   ΔE +14.6 ± 0.7 kcal/mol  ([1,3] hydrogen shift)
  O/C(=C/Br)NCC(F)(F)F   activation energy 64.4 ± 0.7 kcal/mol   ΔE +24.9 ± 0.7 kcal/mol  ([1,3] hydrogen shift)
  NCC(F)(F)F.O=C=CBr   activation energy 79.7 ± 0.7 kcal/mol   ΔE +46.4 ± 0.7 kcal/mol
  CBr.O=C=NCC(F)(F)F   activation energy 87.2 ± 0.7 kcal/mol   ΔE +19.4 ± 0.7 kcal/mol  (loss of bromomethane)
  FC1(F)CNC(F)(CBr)O1   activation energy 93.9 ± 0.7 kcal/mol   ΔE +9.8 ± 0.7 kcal/mol
  N=CC(F)(F)F.O[C]CBr   activation energy 95.4 ± 0.7 kcal/mol   ΔE +89.5 ± 0.7 kcal/mol

* * *

Start: O=C(Cc1cccs1)NCCF
  O/C(=C/c1cccs1)NCCF   activation energy 63.3 ± 0.8 kcal/mol   ΔE +22.4 ± 0.8 kcal/mol  ([1,3] hydrogen shift)
  C=C1CC=CS1.O=C=NCCF   activation energy 64.0 ± 0.9 kcal/mol   ΔE +40.2 ± 0.8 kcal/mol
  O=C1CC2(CC=CS2)N1CCF   activation energy 65.6 ± 0.9 kcal/mol   ΔE +24.4 ± 0.8 kcal/mol
  [O-]/C(=C/c1cccs1)[NH2+]CCF   activation energy 76.1 ± 0.8 kcal/mol   ΔE +38.8 ± 0.8 kcal/mol  ([1,3] hydrogen shift)
  O=C1C[C@H]2SC=C[C@@H]2N1CCF   activation energy 77.8 ± 0.9 kcal/mol   ΔE +19.3 ± 0.8 kcal/mol
  Cc1cccs1.O=C=NCCF   activation energy 88.5 ± 0.8 kcal/mol   ΔE +19.5 ± 0.8 kcal/mol

* * *

Start: COOCC(=O)NC[N+](=O)[O-]
  C=NC(=O)COOC.O=NO   activation energy 43.3 ± 0.8 kcal/mol   ΔE +32.9 ± 0.8 kcal/mol
  C=N.COOCC(=O)ON=O   activation energy 50.0 ± 0.8 kcal/mol   ΔE +34.4 ± 0.8 kcal/mol
  COOCC(=O)NCON=O   activation energy 60.8 ± 0.8 kcal/mol   ΔE +3.0 ± 0.8 kcal/mol  ([1,2] shift of a group)